Loss of hydrogen bromide, calculated reaction energy and barrier (gas phase, electronic energies; reactants and products apart; closed-shell steps only; from a machine-learned potential, ±0.7 kcal/mol)

(reaction energy, barrier; kcal/mol)
O=C1[C@H](F)CS[C@@]1(O)Br>>Br.O=C1SCC(F)C1=O  +7.6  21.7
N=C=C(O)[C@H](Br)[C@H](N)Cl>>Br.N#C/C(O)=C/C(N)Cl  -6.2  24.8
C=C=C1CC1.CCOC(O)Br>>Br.C=CC1=CC1.CCOC=O  -1.7  26.8
CCC(N)C(C)(Br)Br>>Br.C=C(Br)C(N)CC  +19.7  46.6
C/C=C(/C)[C@H](F)[C@@H](C)Br>>Br.C/C=C(C)\C(F)=C\C  +18.3  57.2
CC(Br)C/C=N\C(=O)O>>Br.C=CC/C=N\C(=O)O  +23.5  57.7